[R]C=C with phosphaethene (addition): computed barriers for 5 substituents R (gas phase, no zero-point energy; relative to separate molecules; lowest routes found; ±0.02 eV)

R = bromo: C=CBr.C=P → C=PC(C)Br

R,barrier / eV,reaction energy / eV
acetoxy,1.43,-1.18
difluoromethyl,1.40,-1.26
trimethylsilyl,1.23,-1.30
bromo,1.43,-1.32
methoxycarbonyl,1.35,-1.25